[R]C=N with hydrogen chloride (addition): calculated barriers against R (gas phase, electronic energies; relative to separate molecules; lowest routes found)

R = allyl: C=CCC=N.Cl → C=CCC(N)Cl

| R | barrier (kJ/mol) | reaction energy (kJ/mol) |
|---|---|---|
| 2-furyl | 23 ± 2 | -56 ± 2 |
| chloromethyl | 36 ± 2 | -78 ± 1 |
| silyl | 35 ± 1 | -85 ± 1 |
| H | 47 ± 1 | -87 ± 1 |
| 4-fluorophenyl | 52 ± 3 | -55 ± 3 |
| allyl | 29 ± 2 | -76 ± 2 |
| dimethylphosphino | 19 ± 2 | -79 ± 2 |
| oxiranyl | 35 ± 2 | -77 ± 2 |
| trifluoromethoxy | 72 ± 2 | -46 ± 2 |
| phenoxy | 47 ± 3 | -48 ± 3 |
| methylthio | 30 ± 2 | -45 ± 2 |
| 2-hydroxyethyl | 50 ± 2 | -65 ± 2 |
| 4-(trifluoromethyl)phenyl | 60 ± 4 | -57 ± 4 |
| hydroxymethyl | 34 ± 2 | -77 ± 1 |
| mercapto | 45 ± 1 | -52 ± 1 |